Computed reactions, easiest found (electronic energies, gas phase; products apart, ions in contact; closed-shell steps only)

reaction, barrier, reaction energy (kJ/mol)
CC1=NC1(C)C(C)C>>CC#[N+][C-](C)C(C)C,215 ± 2,+57 ± 2
CC1=NC1(C)C(C)C>>CC(=N)C(C)=C(C)C,221 ± 9,-80 ± 2
CC1=NC1(C)C(C)C>>C=C(C(C)=N)C(C)C,286 ± 9,-77 ± 2
CC1=NC1(C)C(C)C>>C=C/N=C(\C)C(C)C,311 ± 9,-57 ± 2
CC1=NC1(C)C(C)C>>CC(C)C1(C)CC1=N,335 ± 9,+11 ± 2
C=CC/C=C/C(C)=[O+]\COC>>C=CC/C=C/C(C)=[O+]\C.C=O,278 ± 2,+26 ± 2
CN=C=CCCl>>C=C/C(Cl)=N/C,105 ± 2,-59 ± 2
CN=C=CCCl>>C/N=C\C=C\Cl,296 ± 2,-23 ± 2
CN=C=CCCl>>C=N/C=C/CCl,318 ± 2,-26 ± 2
CN=C=CCCl>>C=NC#CCCl.[H][H],353 ± 2,+200 ± 2